Loss of chloride, calculated barrier and reaction energy (gas phase, no zero-point energy; relative to the pair in contact; products in contact; ±0.02 eV)

barrier, reaction energy in eV
CC(=N)Cl.[CH2-]C#N → CC#N.CC#N.[Cl-]: 0.04, -1.96
CC(=N)Cl.C[S-] → CC#N.CS.[Cl-]: 0.19, -1.06
CC(=N)Cl.[CH2-]C#N → C=C=N.CC#N.[Cl-]: 0.30, -0.83
N=CCCl.[BH4-] → B.CC=N.[Cl-]: 0.71, -0.59